Calculated reactions (electronic energies, gas phase; relative to separate molecules; closed-shell steps only; machine-learned potential)

CC/C=C(\N)[OH+][BH2-]C1=NC1C

| product | barrier (eV) |
|---|---|
| CC/C=C(\N)O[BH2-]C1=[NH+]C1C | 0.91 ± 0.03 |
| BO.CC/C=C(\N)C1=NC1C | 2.19 ± 0.09 |

C#CN=C=S.Cn1[nH][nH]cco1

| product | barrier (eV) |
|---|---|
| CN1N[NH+](/C=[C-]/N=C=S)C=CO1 | 1.18 ± 0.04 |
| CN1NN=CC(/C=C/N=C=S)O1 | 1.43 ± 0.04 |
| C#C/N=C/SC1C=NNN(C)O1 | 1.67 ± 0.04 |

C[C@@H]1C=C[C@@](C)(N)N1

| product | barrier (eV) |
|---|---|
| CC(=N)/C=C\C(C)N | 2.36 ± 0.02 |
| CC1=NC(C)C=C1.N | 2.40 ± 0.02 |
| C=C/C=C\C(C)(N)N | 2.96 ± 0.02 |
| C=C1C=CC(C)N1.N | 3.04 ± 0.03 |
| C=CC(C)NC(C)=N | 3.25 ± 0.03 |
| C[C@@H]1C[C@H]2N[C@@]2(C)N1 | 3.34 ± 0.02 |

CCCC1C=CC(=S)C1

| product | barrier (eV) |
|---|---|
| CCCC1C=CC(S)=C1 | 2.73 ± 0.03 |
| C=CC.S=C1CC=CC1 | 2.74 ± 0.03 |
| CCCC1=CC=C(S)C1 | 3.10 ± 0.03 |
| CC[C@@H]1[C@@H]2C=C(S)C[C@@H]21 | 3.41 ± 0.09 |

CON1CC=CC1=O

| product | barrier (eV) |
|---|---|
| C=O.OC1=NCC=C1 | 2.03 ± 0.02 |
| CO/N=C/CC=C=O | 2.07 ± 0.02 |
| COn1cccc1O | 4.40 ± 0.03 |

CC12CSC(=CC=N1)C2

| product | barrier (eV) |
|---|---|
| CC1=NC=CC2(CS2)C1 | 1.03 ± 0.03 |
| C=C1C=CN=C(C)CS1 | 1.12 ± 0.03 |
| C[C@@]12C[C@]3(C=CN1)S[C@H]23 | 2.91 ± 0.09 |
| CC12C[S+]3C(=C[CH-]N1)C32 | 3.12 ± 0.03 |
| CC12C[S+]3[C-](C4CN41)C32 | 3.14 ± 0.09 |

C#CC#N.CCP(N)CO

| product | barrier (eV) |
|---|---|
| CC/C=C(\C#N)P(N)CO | 2.98 ± 0.03 |

SC1OC(Cl)=N[SiH2]1

| product | barrier (eV) |
|---|---|
| O=C(Cl)N[SiH2]C=S | 1.49 ± 0.02 |
| O/C(Cl)=N\[SiH2]C=S | 2.08 ± 0.02 |
| O=C[SiH2]/N=C(\S)Cl | 2.84 ± 0.02 |
| Clc1n[siH]co1.S | 3.10 ± 0.02 |